Calculated reactions (gas phase, no zero-point energy; products in contact; ±0.5 kcal/mol)

FCC/[C:1](=[N:2]/[OH2+:3])[CH2:4]F>>FCC[C:1]#[N+:2][CH2:4]F.[OH2:3]
broken C1–C4, N2–O3; formed N2–C4
Ea = 23 kcal/mol   energy change -41 kcal/mol

FCC/C(CF)=[N:1]/[OH2+:2]>>FCC/C(CF)=[NH+:1]/[OH:2]
broken O2–H3; formed N1–H3
Ea = 40 kcal/mol   energy change -23 kcal/mol

NCC/[CH:1]=[N:2]\[OH2+:3]>>NCC[C:1]#[NH+:2].[OH2:3]
broken C1–H4, N2–O3; formed N2–H4
Ea = 7 kcal/mol   energy change -54 kcal/mol

NCC/C=[N:1]\[OH2+:2]>>NCC/C=[NH+:1]\[OH:2]
broken O2–H3; formed N1–H3
Ea = 34 kcal/mol   energy change -30 kcal/mol

N[CH2:2][CH2:1]/C=N\[OH2+]>>[NH2+]=[CH2:2].[OH2+][N-]C=[CH2:1]
broken C1–C2
Ea = 40 kcal/mol   energy change 30 kcal/mol

C/C(N(C)C)=[N:1]\[OH2+:2]>>CC(=[N+](C)C)[NH:1][OH:2]
broken O2–H3; formed N1–H3
Ea = 22 kcal/mol   energy change -35 kcal/mol

CC(=O)[CH2:4]/[C:1](C)=[N:2]/[OH2+:3]>>CC(=O)[CH2:4][N+:2]#[C:1]C.[OH2:3]
broken C1–C4, N2–O3; formed N2–C4
Ea = 6 kcal/mol   energy change -50 kcal/mol

CC(=O)C/C(C)=[N:1]/[OH2+:2]>>CC(=O)C/C(C)=[NH+:1]/[OH:2]
broken O2–H3; formed N1–H3
Ea = 15 kcal/mol   energy change -33 kcal/mol